Computed reactant, transition state and product (electronic energies, gas phase; machine-learned potential, ±2 kJ/mol)

FSC(=S)C1=C[C@@H]2C[C@@H]2O1 → FS/C([S-])=C1/C=CCC=[O+]1 (ring opening)

Reactant (Å):
F -2.31 -2.58 -0.21
S -1.13 -3.23 0.69
C 0.14 -2.11 0.82
S 1.31 -2.79 1.77
C 0.22 -0.80 0.20
C 1.21 0.10 0.31
C 0.85 1.30 -0.45
C -0.45 1.96 0.00
C -0.50 0.91 -1.05
O -0.79 -0.41 -0.64
H 2.12 -0.06 0.88
H 1.59 1.88 -0.98
H -0.81 1.72 0.99
H -0.62 2.97 -0.34
H -0.82 1.12 -2.05

Transition state (Å), 60 kJ/mol above it:
F -2.32 -2.57 -0.22
S -1.11 -3.21 0.67
C 0.14 -2.06 0.82
S 1.31 -2.76 1.75
C 0.18 -0.75 0.26
C 1.25 0.13 0.31
C 1.03 1.40 -0.21
C -0.39 1.88 -0.11
C -0.78 0.84 -1.05
O -0.79 -0.43 -0.66
H 2.21 -0.22 0.65
H 1.81 2.04 -0.58
H -0.83 1.78 0.88
H -0.55 2.88 -0.52
H -1.15 1.00 -2.05

Product (Å), at 53 kJ/mol:
F -2.26 -2.64 -0.33
S -1.03 -3.28 0.56
C 0.17 -2.07 0.75
S 1.35 -2.79 1.67
C 0.17 -0.75 0.27
C 1.26 0.16 0.35
C 1.09 1.43 -0.05
C -0.33 1.90 -0.21
C -0.94 0.81 -1.01
O -0.81 -0.42 -0.61
H 2.22 -0.25 0.64
H 1.92 2.11 -0.23
H -0.83 1.99 0.76
H -0.42 2.84 -0.74
H -1.54 0.92 -1.89

Changing bonds at start, saddle and product (Å; atoms numbered as listed): C7-C9 1.52, 2.07, 2.33


CC(C(=O)[O-])P(C)C → C/C=C(/[O-])OP(C)C ([1,3] shift of a group)

Reactant (Å):
C 0.60 -1.91 0.01
C 0.70 -0.42 -0.28
C 1.53 -0.16 -1.58
O 2.62 -0.75 -1.64
O 1.01 0.63 -2.41
P -0.96 0.37 -0.41
C -1.51 0.16 1.35
C -0.52 2.14 -0.29
H 0.19 -2.11 1.01
H -0.04 -2.41 -0.72
H 1.59 -2.34 -0.06
H 1.24 0.07 0.54
H -0.74 0.47 2.05
H -1.77 -0.88 1.55
H -2.41 0.76 1.52
H 0.18 2.31 0.54
H -1.42 2.74 -0.11
H -0.04 2.43 -1.22

Transition state (Å), 166 kJ/mol above it:
C 0.20 -2.46 -0.32
C 0.73 -1.22 0.38
C 1.60 -0.39 -0.47
O 2.81 -0.34 -0.62
O 0.78 0.52 -1.07
P -0.70 0.37 -0.14
C -0.37 1.23 1.46
C -1.22 2.01 -1.00
H -0.58 -2.93 0.29
H -0.28 -2.18 -1.27
H 0.96 -3.21 -0.54
H 1.21 -1.48 1.33
H 0.62 1.69 1.42
H -0.39 0.51 2.28
H -1.11 2.01 1.63
H -0.51 2.83 -0.86
H -2.19 2.31 -0.59
H -1.34 1.83 -2.07

Product (Å), at 82 kJ/mol:
C 0.98 -2.41 -1.24
C 1.28 -2.04 0.18
C 0.70 -0.99 0.83
O 0.82 -0.55 2.01
O -0.18 -0.21 0.00
P -1.06 0.87 0.88
C 0.11 2.26 1.13
C -1.89 1.58 -0.61
H 0.07 -3.02 -1.37
H 0.84 -1.52 -1.87
H 1.80 -2.99 -1.67
H 1.95 -2.65 0.76
H 0.73 2.39 0.24
H 0.75 2.02 1.98
H -0.45 3.17 1.33
H -1.16 1.89 -1.37
H -2.49 2.44 -0.31
H -2.56 0.84 -1.05

Bond lengths, start to saddle to product (Å; atoms in order): C2-P6 1.84, 2.21, 3.80; O5-P6 2.81, 1.76, 1.64


N#CC(=O)/C=C\O → N#C/C(O)=C/C=O ([1,5] hydrogen shift)

Reactant (Å):
N 2.91 1.38 0.88
C 2.01 0.86 0.38
C 0.85 0.19 -0.24
O 0.96 -0.23 -1.39
C -0.33 0.08 0.56
C -1.43 -0.53 0.04
O -1.51 -1.03 -1.17
H -0.34 0.47 1.57
H -2.34 -0.64 0.61
H -0.63 -0.88 -1.60

Transition state (Å), 20 kJ/mol above it:
N 2.92 1.33 0.73
C 1.98 0.81 0.31
C 0.77 0.18 -0.20
O 0.80 -0.28 -1.39
C -0.35 0.09 0.61
C -1.46 -0.54 0.03
O -1.43 -1.00 -1.15
H -0.37 0.48 1.61
H -2.39 -0.66 0.59
H -0.31 -0.73 -1.50

Product (Å), at 3 kJ/mol:
N 2.90 1.32 0.74
C 1.95 0.81 0.32
C 0.75 0.18 -0.18
O 0.85 -0.28 -1.42
C -0.36 0.08 0.59
C -1.54 -0.57 0.05
O -1.59 -1.03 -1.09
H -0.36 0.47 1.59
H -2.42 -0.63 0.70
H -0.03 -0.68 -1.63

Bond lengths, start to saddle to product (Å; atoms in order): O7-H10 0.99, 1.21, 1.69; O4-H10 1.73, 1.20, 0.99